Loss of fluoromethane, calculated (electronic energies, gas phase; products apart; closed-shell steps only)

reaction energy, barrier in kJ/mol
C/C(O)=C/C(Cl)CF → CC(=O)/C=C/Cl.CF: 71 ± 2, 292 ± 2
CN/C(=N/C(C)F)OC → C/C=N/C(=O)NC.CF: -10 ± 3, 318 ± 3
FCOCc1ccc(F)cc1 → CF.O=Cc1ccc(F)cc1: 36 ± 3, 373 ± 3
CN(C)COCF → CF.CN(C)C=O: -23 ± 2, 382 ± 2
FCOCF → CF.O=CF: 13 ± 1, 438 ± 1
Nc1ccc(COCF)cc1 → CF.Nc1ccc(C=O)cc1: 30 ± 3, 454 ± 3